Computed reactions and their energies (gas phase, electronic energies; reactants and products apart; closed-shell steps only; machine-learned potential)

**C=CC(S)=C=N.Cl[C@@H]1C=N[C@H]1Cl**

| product | reaction energy (kcal/mol) | kind |
|---|---|---|
| N=C1C(S)=CC[C@@H]2[C@@H](Cl)[C@H](Cl)N12 | -60.9 ± 0.8 | [4+2] cycloaddition |
| C=CC(=S)C(=N)N1C[C@@H](Cl)[C@@H]1Cl | -41.4 ± 0.9 | addition |
| N=C=C(S)CC[C@@H]1N=C(Cl)[C@@H]1Cl | -28.2 ± 0.8 | addition |
| C[C@@H](C(S)=C=N)[C@@H]1N=C(Cl)[C@@H]1Cl | -28.6 ± 0.8 | addition |

**CC[C@@H]1OC[C@@H]2CO[C@@H]2S1**

| product | reaction energy (kcal/mol) | kind |
|---|---|---|
| CC[C@H]1OC[C@H](C=S)CO1 | -8.7 ± 0.7 |  |
| C=CCOC(CC)SC=O | -5.9 ± 0.7 |  |
| CC[C@@H]1OC[C@@H](C=O)CS1 | -19.8 ± 0.7 |  |
| CC[C@@H]1OC[C@H](C=O)CS1 | -18.2 ± 0.7 |  |

**[CH+]1CCCC1C1CCC1**

| product | reaction energy (kcal/mol) | kind |
|---|---|---|
| C1CC[C+](C2CCC2)C1 | -12.4 ± 0.4 | [1,2] hydrogen shift |
| [CH+]1CCC(C2CCC2)C1 | 8.2 ± 0.4 | hydrogen shift |

**CN1OC[C@@H]2OC[C@@H]2[C@H]1[SiH3]**

| product | reaction energy (kcal/mol) | kind |
|---|---|---|
| C=N[C@H]([SiH3])[C@H]1CO[C@H]1CO | -21.2 ± 0.7 |  |
| C/N=C(\[SiH3])[C@H]1CO[C@H]1CO | -24.5 ± 0.8 |  |
| C=CC([SiH3])N(C)OCC=O | 4.7 ± 0.7 |  |
| C=O.CN1OCC=CC1[SiH3] | 10.1 ± 0.7 | retro-[2+2] cycloaddition |
| CN1OC=C[C@H](CO)[C@H]1[SiH3] | -12.4 ± 0.7 |  |

**C=C(O)C(CC)C(C)C**

| product | reaction energy (kcal/mol) | kind |
|---|---|---|
| CCC(C(C)=O)C(C)C | -12.0 ± 0.4 | [1,3] hydrogen shift |
| C/C(O)=C/C(C)C.C=C | 24.0 ± 0.4 | loss of ethylene |
| C=CC.CC/C=C(/C)O | 22.6 ± 0.4 | loss of propene |
| C#CC(CC)C(C)C.O | 28.3 ± 0.4 | loss of water |
| C=C=C(CC)C(C)C.O | 26.6 ± 0.4 | loss of water |
| C=C=O.CCCC(C)C | 16.3 ± 0.4 | loss of ketene |
| CC(C)[C@@H]1CC[C@]1(C)O | 3.5 ± 0.4 |  |

**C[C@@]12CC[C@@H](C=N1)S2**

| product | reaction energy (kcal/mol) | kind |
|---|---|---|
| C=C.Cc1nccs1 | 13.6 ± 0.6 | retro-[4+2] cycloaddition |
| CC1=NC(C=S)CC1 | 7.2 ± 0.6 |  |
| CC12CCC=CN1S2 | 23.3 ± 0.6 | [1,3] shift of a group |
| C[C-]1CCC2C=N[S+]12 | 52.1 ± 0.6 | [1,2] shift of a group |
| C=CC1CN=C(C)S1 | 4.2 ± 0.6 |  |